Calculated reaction energies (gas phase, no zero-point energy; reactants and products apart; closed-shell steps only; ±4 kJ/mol)

# C#COOC(S)C=C

| product | reaction energy (kJ/mol) | kind |
|---|---|---|
| C=CC(S)OC=C=O | -333 | [1,3] shift of a group |
| C=C=O.C=CC(=O)S | -412 | loss of ketene |

---

# C/C=N/C(=O)F.C=C(C)CCBr

| product | reaction energy (kJ/mol) | kind |
|---|---|---|
| C=CN(CC(C)CCBr)C(=O)F | -96 | addition |
| C/C(CC(C)CCBr)=N\C(=O)F | -115 | addition |
| C/C=N/C(=O)CC(C)(F)CCBr | -75 |  |
| C=C(C)[C@@H](CBr)[C@@H](C)/N=C(\O)F | -15 | addition |
| C=C(C)C[C@@H](Br)[C@@H](C)/N=C(\O)F | -32 | addition |

---

# C=C1OC1(F)Cl.CC1NC=C1N

| product | reaction energy (kJ/mol) | kind |
|---|---|---|
| C[C@@H]1N[C@@H]([C@]2(C)O[C@@]2(F)Cl)C1=N | -209 | addition |
| C[C@@H]1N=C[C@@]1(N)[C@]1(C)O[C@@]1(F)Cl | -188 | addition |
| C=C([O-])[C@@](F)(Cl)[C@]1(N)C=[NH+][C@H]1C | -76 |  |
| C[C@@H]1N[C@H](C[C@H]2O[C@@]2(F)Cl)C1=N | -195 | addition |
| C[C@@H]1N=C[C@@]1(N)C[C@H]1O[C@@]1(F)Cl | -182 | addition |

---

# NC/C([O-])=C\C(=O)Cc1cccs1

| product | reaction energy (kJ/mol) | kind |
|---|---|---|
| N/C=C(/[O-])CC(=O)Cc1cccs1 | +107 | [1,3] hydrogen shift |